Loss of hydrogen fluoride, calculated barrier (electronic energies, gas phase; closed-shell steps only)

barrier in kcal/mol
CN[C@@](F)(CN)[C@@H](C)N → C/N=C(/CN)C(C)N.F: 32.9 ± 0.6
CSC(C)(F)S → CSC(C)=S.F: 38.0 ± 0.4
C[C@@H]1CO[C@@]1(F)NS → CC1CO/C1=N\S.F: 38.7 ± 0.6
CN[C@@](F)(CN)[C@@H](C)N → CN/C(CN)=C(/C)N.F: 39.6 ± 0.6
CCCC[C@@H](C)[C@H](F)S → CCCCC(C)C=S.F: 46.5 ± 0.6
FN1CC1=S → F.S=C1C=N1: 48.4 ± 0.3
C=C(C)O[C@@H](Cl)C[C@@H](N)F → C=C(C)OC(Cl)CC=N.F: 49.1 ± 0.7
CSC(C)(F)S → C=C(S)SC.F: 49.5 ± 0.5
CC/C(C)=C(/C)C(C)F → C/C=C(C)/C(C)=C/C.F: 55.2 ± 0.6
CC(=N)NC(C)(F)F → C=C(F)NC(C)=N.F: 57.2 ± 0.6
CC#C[C@@H]1CNO[C@H]1F → CC#CC1=CONC1.F: 59.3 ± 0.6
CBN(O)[SiH2]CC(C)(C)F → CBN(O)[SiH2]C=C(C)C.F: 59.8 ± 0.7
CC/C(C)=C(/C)C(C)F → C=C(CC)/C(C)=C/C.F: 61.0 ± 0.7
C=C(C)CC(F)CO → C=C(C)C/C=C/O.F: 63.9 ± 0.6
C[C@@H](C=O)[C@](C)(F)CCl → C/C(C=O)=C(/C)CCl.F: 64.5 ± 0.6
CP(F)C(=O)CN → C=PC(=O)CN.F: 67.5 ± 0.5
COC(=O)C(C)(C)CPF → COC(=O)C(C)(C)C=P.F: 67.7 ± 0.7
C[C@@]1(S)C[C@@]1(F)CBr → CC1(S)C=C1CBr.F: 77.1 ± 0.6
CC1N=CCN=C1F → CC1=C=NCC=N1.F: 86.1 ± 0.6